Easiest reactions found, calculated (gas phase, electronic energies; machine-learned potential)

From C=C=C(C#COC)CC

| product | barrier (kJ/mol) | reaction energy (kJ/mol) |
|---|---|---|
| C=C1C2=C(OC)C12CC | 212 ± 2 | 67 ± 2 |
| C#CC(=C=COC)CC | 246 ± 2 | -30 ± 2 |
| C=C=C1/C(=C\OC)C1C | 307 ± 8 | 4 ± 2 |